Calculated relative energies of isomers, kcal/mol (gas phase, no zero-point energy; best shapes found; ±0.6 kcal/mol)

isomer,energy
OC1CPC(=S)C1,0.0
OC1C=C(S)PC1,1.6
C[C@]1(S)P[C@@H]1C=O,10.6
OPC1(S)C=CC1,13.0
O=CCC1(S)CP1,13.8
O[C@@H]1CC(=S)[C@@H]1P,22.5
O[C@@H]1C[C@]2(S)P[C@H]12,25.8
C[C@@H](O)[C@H]1PC1=S,27.0

---

isomer,energy
C[N+](C)=C1C[BH2-]CO1,0.0
CC([BH2-]C=O)=[N+](C)C,3.0
CN(C)C1(C)BCO1,23.9

---

isomer,energy
CC(=O)C(Br)CCP(C)C,0.0
CP(C)CC/C(Br)=C/CO,17.1
CP(C)C[C@@H]1[C@@H](Br)[C@@H]1CO,23.0
CP(C)CC[C@@H](Br)[C@@H]1CO1,27.0
CP(C)CCC1[Br+][C-]1CO,85.2

---

isomer,energy
C=C(C#N)C(C)NCN,0.0
C[C@@H]1C=C=NC[C@@H](N)N1,27.2
C=N[C][C@@H]1NCN[C@@H]1C,40.6
C=NC#CC(C)NCN,41.6
CN=C=C1CC1NCN,49.3

---

isomer,energy
OCCCCC(Br)c1cccs1,0.0
OCC[C@@H]1C[C@@H](Br)[C@]12C=CCS2,22.7
OC[C@@H]1CC[C@@H](Br)[C@@H]2C=C[C@@H]1S2,72.0

---

isomer,energy
CCC1CCNC1=O,0.0
CCC(=C=O)CCN,38.1
C[C@@H]1C(=O)[C@@H]1CCN,55.8